[R]CC(=O)SC with phosphaethene (addition): calculated barriers for 16 substituents R (gas phase, electronic energies; relative to separate molecules; lowest routes found; from a machine-learned potential, ±0.7 kcal/mol)

R = ethynyl: C#CCC(=O)SC.C=P → C#C/C=C(\OPC)SC

| R | barrier (kcal/mol) | reaction energy (kcal/mol) |
|---|---|---|
| dihydroxyboryl | 26 | -19 |
| H | 27 | -13 |
| trifluoromethyl | 26 | -15 |
| oxiranyl | 27 | -17 |
| ethynyl | 23 | -20 |
| fluoro | 30 | -15 |
| difluoromethyl | 26 | -15 |
| cyclopropyl | 26 | -17 |
| 4-chlorophenyl | 24 | -18 |
| hydroxymethyl | 28 | -13 |
| phenyl | 24 | -19 |
| 2-furyl | 25 | -21 |
| acetamido | 25 | -20 |
| carboxymethyl | 26 | -14 |
| trimethylsilyl | 25 | -15 |
| cyanomethyl | 26 | -14 |